Calculated start, saddle point and product (gas phase, electronic energies; ±0.6 kcal/mol)

CC(C)=C1OC2CN=C12 → C=NC1=COC1=C(C)C (ring opening)

Reactant (Å):
C 0.185 -1.810 1.641
C -0.357 -1.138 0.419
C -1.527 -1.755 -0.283
C 0.168 -0.012 -0.039
O 1.271 0.736 0.478
C 1.343 1.603 -0.718
C 0.530 2.923 -0.799
N -0.723 2.121 -1.101
C 0.015 1.048 -1.062
H 1.073 -1.303 2.013
H 0.441 -2.847 1.419
H -0.564 -1.823 2.434
H -1.289 -2.770 -0.606
H -1.823 -1.174 -1.154
H -2.382 -1.821 0.392
H 2.286 1.481 -1.236
H 0.847 3.625 -1.570
H 0.385 3.426 0.154

Transition state (Å), 18 kcal/mol above it:
C -1.692 -1.373 -0.505
C -0.371 -1.186 0.172
C 0.095 -2.221 1.146
C 0.359 -0.114 -0.112
O 1.646 0.241 0.415
C 1.615 1.455 -0.345
C 0.397 3.092 -0.286
N -0.433 2.244 -1.047
C 0.312 1.182 -0.823
H -2.481 -1.496 0.239
H -1.941 -0.522 -1.137
H -1.684 -2.273 -1.121
H 0.174 -3.192 0.656
H -0.629 -2.325 1.956
H 1.061 -1.963 1.570
H 2.527 1.760 -0.834
H 0.265 3.008 0.785
H 0.642 4.087 -0.655

Product (Å), at -32 kcal/mol:
C -1.751 -1.040 -0.238
C -0.350 -1.197 0.265
C 0.057 -2.510 0.856
C 0.506 -0.188 0.174
O 1.873 -0.187 0.603
C 1.933 1.127 0.124
C 0.013 3.315 -0.862
N -0.217 2.062 -0.941
C 0.642 1.199 -0.287
H -2.463 -1.195 0.574
H -1.912 -0.051 -0.664
H -1.964 -1.788 -1.002
H -0.080 -3.310 0.127
H -0.571 -2.747 1.716
H 1.096 -2.499 1.174
H 2.854 1.683 0.128
H 0.821 3.736 -0.260
H -0.624 3.994 -1.413

Bond lengths, start to saddle to product (Å; atoms in order): C6–C7 1.55, 2.04, 3.07